C/N=C/C(C)=O with 6 partners: lowest computed barriers found (gas phase, no zero-point energy; relative to separate molecules; machine-learned potential, ±0.7 kcal/mol)

formic acid: CNC(OC=O)C(C)=O, barrier 10.6 kcal/mol, ΔE -11.1 kcal/mol
hydrogen chloride: CNC(Cl)C(C)=O, barrier 11.9 kcal/mol, ΔE -15.3 kcal/mol
1,3-butadiene: C/N=C/C1(C)CC=CCO1, barrier 28.5 kcal/mol, ΔE -19.4 kcal/mol
isoprene: C/N=C/C1(C)CC=C(C)CO1, barrier 29.6 kcal/mol, ΔE -20.9 kcal/mol
silane: C/N=C/C(C)O[SiH3], barrier 37.3 kcal/mol, ΔE -36.8 kcal/mol
phenol: CC(=O)[C@H]1[C@H]2C=C[C@H](C(O)=C2)N1C, barrier 40.5 kcal/mol, ΔE 15.0 kcal/mol